Computed barriers and reaction energies (gas phase, electronic energies; reactants and products apart)

reactant: C[NH2:3].FC(F)(F)[C:1]#[N:2]
product: C[NH:3][C:1](C(F)(F)F)=[NH:2]
bonds: broken N3–H4; formed C1–N3, N2–H4
barrier: 161 ± 2 kJ/mol
reaction energy: -113 ± 2 kJ/mol

reactant: FC(F)(F)[C:1]#[N:2].[CH3:3][NH2:4]
product: FC(F)(F)/[C:1](=[N:2]/[CH3:3])[NH2:4]
bonds: broken C3–N4; formed C1–N4, N2–C3
barrier: 284 ± 2 kJ/mol
reaction energy: -105 ± 2 kJ/mol

reactant: C[NH2:3].N#C[C:1](F)(F)[F:2]
product: C[NH:3][C:1](F)(F)C#N.[FH:2]
bonds: broken C1–F2, N3–H4; formed C1–N3, F2–H4
barrier: 286 ± 2 kJ/mol
reaction energy: -41 ± 2 kJ/mol

reactant: C[NH2:3].N#C[CH:1]=[CH2:2]
product: C[NH:3][CH2:2][CH2:1]C#N
bonds: broken N3–H4; formed C1–H4, C2–N3
barrier: 146 ± 2 kJ/mol
reaction energy: -85 ± 2 kJ/mol

reactant: C(C=[CH2:2])#[N:1].C[NH2:3]
product: C[NH:3][CH2:2]C=C=[NH:1]
bonds: broken N3–H4; formed N1–H4, C2–N3
barrier: 168 ± 2 kJ/mol
reaction energy: 31 ± 2 kJ/mol

reactant: C=C[C:1]#[N:2].C[NH2:3]
product: C=C[C:1](=[NH:2])[NH:3]C
bonds: broken N3–H4; formed C1–N3, N2–H4
barrier: 205 ± 2 kJ/mol
reaction energy: -63 ± 2 kJ/mol

reactant: C[NH2:3].N#C[CH:1]=[CH2:2]
product: C[NH:3][CH:1](C#N)[CH3:2]
bonds: broken N3–H4; formed C1–N3, C2–H4
barrier: 211 ± 2 kJ/mol
reaction energy: -87 ± 2 kJ/mol

reactant: C(C=[CH2:2])#[N:1].N[CH3:3]
product: N[CH2:3][CH2:2]C=C=[NH:1]
bonds: broken C3–H4; formed N1–H4, C2–C3
barrier: 322 ± 9 kJ/mol
reaction energy: 1 ± 2 kJ/mol